Isomers by computed energy, kcal/mol (gas phase, electronic energies; best shapes found; ±0.6 kcal/mol)

C[C@H]1NCO[C@@H](C)C1=O  0.0
C=N[C@H](C)C(=O)[C@H](C)O  9.5
C/C=N/COC(C)C=O  19.2
C/C=N\COC(C)C=O  22.9